Calculated start, saddle point and product (electronic energies, gas phase; ±3 kJ/mol)

CC1(C)[SiH2]CC=C=C1N → CC1(C)[SiH2]CC=CC1=N ([1,3] hydrogen shift)

22
reactant, positions in Å
C 0.851 1.460 1.371
C 0.115 0.310 0.686
C -0.646 -0.497 1.742
Si 1.316 -0.844 -0.275
C 0.357 -1.756 -1.636
C -1.125 -1.444 -1.464
C -1.477 -0.224 -1.076
C -0.770 0.747 -0.468
N -0.621 2.032 -0.952
H 0.146 2.118 1.889
H 1.436 2.055 0.671
H 1.534 1.070 2.125
H -1.175 -1.342 1.308
H -1.380 0.139 2.243
H 0.047 -0.874 2.495
H 2.396 -0.010 -0.849
H 1.927 -1.807 0.671
H 0.720 -1.432 -2.614
H 0.535 -2.831 -1.580
H -1.839 -2.249 -1.603
H -0.503 2.759 -0.266
H -1.263 2.280 -1.685

22
transition state, 138 kJ/mol above the reactant
C 1.010 1.444 1.389
C 0.263 0.332 0.660
C -0.487 -0.560 1.670
Si 1.379 -0.790 -0.387
C 0.207 -1.882 -1.343
C -0.990 -1.092 -1.846
C -1.432 0.094 -1.379
C -0.725 0.831 -0.333
N -1.157 2.052 -0.486
H 0.321 2.056 1.980
H 1.541 2.095 0.695
H 1.742 1.022 2.078
H -1.054 -1.344 1.172
H -1.186 0.042 2.254
H 0.222 -1.021 2.358
H 2.194 0.051 -1.292
H 2.280 -1.542 0.516
H 0.725 -2.351 -2.184
H -0.127 -2.709 -0.706
H -1.521 -1.547 -2.678
H -0.755 2.854 -0.013
H -1.866 1.625 -1.394

22
product, -141 kJ/mol relative to the reactant
C 1.049 1.448 1.389
C 0.259 0.395 0.618
C -0.521 -0.486 1.615
Si 1.400 -0.720 -0.385
C 0.232 -1.836 -1.323
C -0.963 -1.058 -1.804
C -1.370 0.147 -1.374
C -0.737 1.006 -0.352
N -1.114 2.232 -0.354
H 0.397 2.044 2.033
H 1.583 2.125 0.723
H 1.782 0.966 2.039
H -1.113 -1.249 1.110
H -1.204 0.134 2.199
H 0.161 -0.982 2.306
H 2.219 0.088 -1.314
H 2.294 -1.476 0.521
H 0.725 -2.314 -2.172
H -0.094 -2.655 -0.673
H -1.548 -1.518 -2.593
H -0.625 2.763 0.363
H -2.233 0.604 -1.841

Bond lengths, start to saddle to product (Å; atoms in order): N9-H22 1.01, 1.23, 2.47; C7-H22 2.59, 1.59, 1.08